Lowest calculated barriers found (gas phase, electronic energies; reactants and products apart; from a machine-learned potential)

product, barrier, reaction energy (kcal/mol)

**C=CC(NC)C(=C)C**
C=C(C)/C=C/C.C=N	47 ± 1	10 ± 1
CN[C@@H]1[C@@H]2CC[C@]12C	61 ± 1	10 ± 1
C=C(C)C1(NC)CC1	66 ± 1	4 ± 1
C=C[C@@]1(NC)C[C@@H]1C	66 ± 1	6 ± 1
C=C1CCCC1NC	68 ± 2	-15 ± 1
C/C=C/NC.C=C=C	70 ± 1	33 ± 1
C#C.CNC=C(C)C	72 ± 1	35 ± 1  (loss of acetylene)

* * *

**C=C1OC2=CC2O1**
C=C=O.O=C1C=C1	9 ± 1	-26 ± 1  (retro-[4+2] cycloaddition)
C=C1O[C]C=CO1	14 ± 1	-20 ± 1  (ring opening)

* * *

**CCC#CC(C)/C(C)=C\O**
CC/C=C1\[C@@H](C)[C@@]1(C)C=O	44 ± 1	-3 ± 1
CC=C=C1[C@@H](C)[C@@]1(C)CO	61 ± 1	19 ± 1
CCC#C[C@@H](C)[C@H](C)C=O	69 ± 1	-6 ± 1  ([1,3] hydrogen shift)

* * *

**CN1[C@@H](O)[C@@H]1O**
CNC(O)C=O	41 ± 1	-22 ± 1
C=NC(O)CO	51 ± 1	-15 ± 1
CN(C=O)CO	51 ± 1	-36 ± 1
C/N=C/[C]O.O	85 ± 1	40 ± 1  (loss of water)
CN1C(=O)C1O.[H][H]	92 ± 1	26 ± 1  (loss of hydrogen)

* * *

**CN1NCC1N.O=C1[C@@H]2C[C@H]1S2**
CN1[C@@H](N)CN1[C@]1(O)[C@@H]2C[C@H]1S2	29 ± 1	-13 ± 1  (addition)

* * *

**C[C@@]1(Cl)NCO[C@](N)(SN)O1**
CC1=NCOC(N)(SN)O1.Cl	12 ± 1	4 ± 1  (loss of hydrogen chloride)
C=C(Cl)NCOC(N)(O)SN	49 ± 1	14 ± 1
C=C(Cl)OC(N)(OCN)SN	87 ± 1	26 ± 1

* * *

**C/C=N/C1CC1.C=COC1NS1**
C=CO[C@@H]1SN1[C@@H](C)NC1CC1	38 ± 1	-14 ± 1  (addition)
C[C@H](N=C1CC1)[C@@H](C)O[C@@H]1NS1	45 ± 1	-13 ± 1  (addition)

* * *

**SCON1C=C=C2CNC2S1**
S=CNCC#C/C=N/OCS	4 ± 1	-51 ± 1
C1=NSC2NCC2=C1.O=CS	21 ± 1	-74 ± 1